Calculated reactions, lowest barriers found (gas phase, electronic energies; reactants and products apart; ±3 kJ/mol)

# C#C[C@@H](OC)[C@@H](O)NC

| product | reaction energy (kJ/mol) | barrier (kJ/mol) |
|---|---|---|
| C#CC(C=O)OC.CN | +82 | 166 |
| C=C=CC(O)NC.C=O | +43 | 230 |
| C#CC(/C=N/C)OC.O | +58 | 244 |

---

# C#CCC(=O)F.N=NC1CC1=O

| product | reaction energy (kJ/mol) | barrier (kJ/mol) |
|---|---|---|
| N=N[C@@H]1C[C@H]1OC=C=CC(=O)F | -78 | 192 |
| C=C(CC(=O)F)OC1=C(N=N)C1 | -31 | 220 |